Retro-[2+2] cycloaddition, calculated barrier and reaction energy (gas phase, no zero-point energy; products apart; closed-shell steps only)

barrier, reaction energy in eV
O=C[B-]1(C(=S)Cl)CC[OH+]1 → C=C.O=CB(O)C(=S)Cl: 0.86 ± 0.03, -0.22 ± 0.03
CC1(Br)CSC1(C)C → C=C(C)Br.CC(C)=S: 2.93 ± 0.09, +1.13 ± 0.03
C[C@H]1CO[C@]1(O)/N=C/Cl → C=CC.O=C(O)/N=C/Cl: 2.36 ± 0.03, -0.21 ± 0.03
O=C1CCC1(OSBr)SBr → C=C.O=C=C(OSBr)SBr: 2.16 ± 0.03, +1.44 ± 0.03
C/C=C/[C@]1(C)NO[C@@H]1C → C/C=C/C(C)=N.CC=O: 1.74 ± 0.09, -1.57 ± 0.03
N=C1[C@H](C=O)[C@@]12OCS2 → C=S.N=C1C(=O)C1C=O: 2.07 ± 0.03, +0.88 ± 0.03
O=C1CC(C2CCC2)C(=O)N1 → C=C.C=CC1CC(=O)NC1=O: 2.96 ± 0.09, +1.04 ± 0.03
CC/C=C\C1CCC1 → C=C.C=C/C=C\CC: 3.07 ± 0.09, +0.81 ± 0.01
CCC1(CO)NCO1 → C=N.CCC(=O)CO: 1.83 ± 0.03, +0.01 ± 0.02
CC1(C)NCC1[SiH3] → C=N.CC(C)=C[SiH3]: 3.11 ± 0.02, +0.60 ± 0.02
C[C@@]1(F)SC[C@]1(C)O → C=C(C)O.CC(F)=S: 3.00 ± 0.09, +0.94 ± 0.03
N=C1[C@H](C=O)[C@@]12OCS2 → C=O.N=C1C(=S)C1C=O: 1.73 ± 0.03, +0.65 ± 0.03